Lowest calculated barriers found (gas phase, no zero-point energy; products apart; closed-shell steps only; from a machine-learned potential)

Start: CCC(C)c1ccccc1
1. C[C@@H]1CC[C@@H]2C=CCC=C12; Ea = 99.0 ± 0.4 kcal/mol, ΔE 20.5 ± 0.4 kcal/mol

Start: CCC(C)c1ccc(OC)cc1
1. C=O.CCC(C)c1ccccc1; Ea = 109.0 ± 0.5 kcal/mol, ΔE 12.8 ± 0.5 kcal/mol  (loss of formaldehyde)

Start: CCC(C)c1cccs1
1. C/C=C1/CC=CS1.C=C; Ea = 68.6 ± 0.6 kcal/mol, ΔE 45.5 ± 0.6 kcal/mol  (loss of ethylene)
2. C[C@@H]1CC[C@]12C=CCS2; Ea = 86.6 ± 0.6 kcal/mol, ΔE 23.7 ± 0.6 kcal/mol
3. CCC(C)=C=C/C=C\S; Ea = 92.6 ± 0.6 kcal/mol, ΔE 47.0 ± 0.6 kcal/mol
4. C=C=CC(=S)C(C)CC; Ea = 106.8 ± 0.6 kcal/mol, ΔE 47.2 ± 0.6 kcal/mol

Start: CCC(C)S
1. C=CCC.S; Ea = 67.8 ± 0.4 kcal/mol, ΔE 22.5 ± 0.3 kcal/mol  (loss of hydrogen sulfide)
2. CC.CC=S; Ea = 78.9 ± 0.3 kcal/mol, ΔE 22.0 ± 0.4 kcal/mol  (loss of ethane)
3. CCC(C)=S.[H][H]; Ea = 81.2 ± 0.3 kcal/mol, ΔE 30.5 ± 0.3 kcal/mol  (loss of hydrogen)
4. C.CCC=S; Ea = 88.5 ± 2.0 kcal/mol, ΔE 19.6 ± 0.3 kcal/mol  (loss of methane)
5. CC(C)CS; Ea = 91.9 ± 0.3 kcal/mol, ΔE 0.2 ± 0.3 kcal/mol
6. C.CC1CS1; Ea = 94.5 ± 2.0 kcal/mol, ΔE 17.4 ± 0.4 kcal/mol  (loss of methane)

Start: CCC(C)OC(F)(F)F
1. C/C=C/C.OC(F)(F)F; Ea = 57.9 ± 0.6 kcal/mol, ΔE 16.9 ± 0.6 kcal/mol
2. C=CCC.OC(F)(F)F; Ea = 57.9 ± 0.6 kcal/mol, ΔE 19.4 ± 0.6 kcal/mol
3. CCC(C)F.O=C(F)F; Ea = 62.7 ± 0.6 kcal/mol, ΔE 11.3 ± 0.6 kcal/mol
4. CCC(C)=O.FC(F)F; Ea = 109.8 ± 2.1 kcal/mol, ΔE 13.0 ± 0.6 kcal/mol

Start: CCC(C)CF
1. C=C(C)CC.F; Ea = 62.9 ± 0.4 kcal/mol, ΔE 10.7 ± 0.4 kcal/mol  (loss of hydrogen fluoride)
2. C[C@@H]1C[C@H]1C.F; Ea = 83.3 ± 0.4 kcal/mol, ΔE 18.1 ± 0.4 kcal/mol  (loss of hydrogen fluoride)
3. CCC(F)CC; Ea = 87.5 ± 0.4 kcal/mol, ΔE -3.6 ± 0.4 kcal/mol
4. CCCC(C)F; Ea = 88.3 ± 0.4 kcal/mol, ΔE -3.5 ± 0.4 kcal/mol
5. C/C=C\C.CF; Ea = 93.8 ± 2.0 kcal/mol, ΔE 26.1 ± 0.4 kcal/mol  (loss of fluoromethane)
6. CC1CCC1.F; Ea = 94.4 ± 0.4 kcal/mol, ΔE 17.2 ± 0.4 kcal/mol  (loss of hydrogen fluoride)
7. C=CCC.CF; Ea = 106.9 ± 0.4 kcal/mol, ΔE 27.5 ± 0.4 kcal/mol  (loss of fluoromethane)